Isomers by computed energy, kJ/mol (electronic energies, gas phase; best shapes found; from a machine-learned potential, ±2 kJ/mol)

CNC1=CC([SiH3])=NC1 < C/N=C1\C=C([SiH3])NC1 < C=NC1=CC([SiH3])NC1 < C/N=C1/[CH-][NH+]=C([SiH3])C1 < CN=C=C/C([SiH3])=N\C < C[N-]C1=CC(=[SiH2])[NH2+]C1
0, 11, 72, 98, 123, 209

C/N=C1/C[C@H]2CC[C@@H]1[C@@H]2C < C/C=C1\CCCC\C1=N\C < C=N[C@]12CCCC[C@H]1[C@H]2C < C=[NH+][C-]1CCCC/C1=C\C
0, 33, 96, 143

FC1(F)C=CCC1 < FC1=CC(F)CC1 < F[C@H]1[C@H]2CC[C@@]12F
0, 33, 175

CSC1OCN(C)C1=S < C/N=C1\SCOC1SC < C/N=C/C(OC=S)SC
0, 33, 88